Calculated relative energies of isomers, kcal/mol (gas phase, electronic energies; best shapes found; machine-learned potential, ±0.8 kcal/mol)

C[C@]1(F)CCC[C@@H]1C(=O)CN  0.0
CC1(F)CCC/C1=C(/O)CN  8.6
C=CCC(C)(F)/C=C(\O)CN  27.6